Substituent effects on [R]C1CCC(C(F)(F)F)C1=O ([1,3] hydrogen shift), calculated (electronic energies, gas phase; closed-shell steps only; lowest routes found; machine-learned potential, ±0.8 kcal/mol)

R = fluoro: O=C1[C@H](F)CC[C@H]1C(F)(F)F → OC1=C(F)CCC1C(F)(F)F

| R | barrier (kcal/mol) | reaction energy (kcal/mol) |
|---|---|---|
| H | 76 | 9 |
| chloro | 79 | 5 |
| hydroxymethyl | 79 | 10 |
| amino | 83 | 4 |
| fluoro | 84 | 7 |